Lowest calculated barriers found (electronic energies, gas phase; relative to separate molecules; closed-shell steps only; machine-learned potential, ±0.8 kcal/mol)

# CC1=CSCC1.COC1(S)NO1
- CO[C@]1(S[C@@]2(C)CCSC2)NO1: barrier 42.4 kcal/mol, ΔE -20.2 kcal/mol
- CO[C@]1(S)ON1[C@H]1SCC[C@@H]1C: barrier 45.4 kcal/mol, ΔE -20.3 kcal/mol